Calculated start, saddle point and product (gas phase, no zero-point energy; ±1.3 kcal/mol)

C#CN1C[C@@H]2C[C@@H]21 → C#C/N=C/CC=C

Reactant (Å):
C 0.92 1.12 2.70
C 0.38 0.85 1.66
N -0.24 0.57 0.50
C 0.52 0.80 -0.78
C 0.20 -0.62 -1.22
C -1.28 -0.89 -1.09
C -0.44 -0.85 0.13
H 1.35 1.39 3.63
H 1.58 0.94 -0.57
H 0.13 1.62 -1.38
H 0.86 -1.26 -1.79
H -1.58 -1.88 -1.41
H -1.99 -0.10 -1.26
H -0.33 -1.63 0.87

Transition state (Å), 35.7 kcal/mol above it:
C 0.89 1.24 2.74
C 0.49 0.70 1.74
N 0.21 0.15 0.55
C 0.57 0.73 -0.91
C 0.17 -0.39 -1.75
C -1.07 -0.95 -1.10
C -0.64 -0.85 0.33
H 1.20 1.71 3.65
H 1.62 0.99 -0.88
H -0.06 1.62 -0.97
H 0.95 -1.12 -1.95
H -1.32 -1.97 -1.38
H -1.97 -0.33 -1.25
H -0.96 -1.45 1.17

Product (Å), at -25.6 kcal/mol:
C 0.64 -0.14 3.77
C 0.50 -0.14 2.57
N 0.45 -0.09 1.22
C 0.46 1.02 -2.48
C 0.47 0.05 -1.57
C -0.75 -0.43 -0.85
C -0.63 -0.44 0.63
H 0.75 -0.15 4.82
H 1.36 1.33 -2.98
H -0.46 1.54 -2.73
H 1.40 -0.44 -1.32
H -1.00 -1.45 -1.16
H -1.62 0.18 -1.13
H -1.50 -0.77 1.20

Changing bonds at start, saddle and product (Å; atoms numbered as listed): N3–C4 1.50, 1.61, 3.86; C5–C7 1.52, 2.28, 2.51